Calculated reactions, lowest barriers found (electronic energies, gas phase; products apart; from a machine-learned potential, ±0.014 eV)

Start: COC1=CC1C(C)=O

| product | reaction energy (eV) | barrier (eV) | kind |
|---|---|---|---|
| COc1ccc(C)o1 | -2.03 | 1.47 | [1,3] shift of a group |
| C=C=O.COC1=CC1 | 1.39 | 2.62 | loss of ketene |
| COC1=CC/1=C(\C)O | 0.89 | 3.18 | [1,3] hydrogen shift |